Calculated reactions, lowest barriers found (electronic energies, gas phase; products apart, ions in contact; closed-shell steps only; machine-learned potential)

Start: FC(F)(F)O[C@@H]1CC[C@@H]1Br
1. FC(F)(F)OC(Br)C1CC1; barrier 61.6 ± 0.7 kcal/mol; ΔE = 4.7 ± 0.7 kcal/mol
2. Br.FC(F)(F)OC1C=CC1; barrier 63.8 ± 0.7 kcal/mol; ΔE = 24.6 ± 0.7 kcal/mol  (loss of hydrogen bromide)
3. BrC1C=CC1.OC(F)(F)F; barrier 69.0 ± 0.7 kcal/mol; ΔE = 19.2 ± 0.7 kcal/mol
4. FC(F)(F)OC1(Br)CCC1; barrier 79.3 ± 0.7 kcal/mol; ΔE = 0.8 ± 0.7 kcal/mol
5. CC/C(Br)=C\OC(F)(F)F; barrier 83.8 ± 2.1 kcal/mol; ΔE = -1.4 ± 0.7 kcal/mol

* * *

Start: OCC1CCC1
1. C=C.C=CCO; barrier 68.1 ± 2.0 kcal/mol; ΔE = 22.7 ± 0.2 kcal/mol  (retro-[2+2] cycloaddition)
2. C=C1CCC1.O; barrier 75.0 ± 0.3 kcal/mol; ΔE = 12.1 ± 0.2 kcal/mol  (loss of water)
3. C=CCCCO; barrier 77.9 ± 2.0 kcal/mol; ΔE = -3.9 ± 0.2 kcal/mol
4. CCCCC=O; barrier 83.2 ± 0.2 kcal/mol; ΔE = -16.8 ± 0.2 kcal/mol
5. OC1CCCC1; barrier 90.1 ± 0.3 kcal/mol; ΔE = -21.5 ± 0.2 kcal/mol
6. O=CC1CCC1.[H][H]; barrier 90.5 ± 0.2 kcal/mol; ΔE = 24.0 ± 0.2 kcal/mol  (loss of hydrogen)
7. C1CCC1.C=O; barrier 92.4 ± 0.3 kcal/mol; ΔE = 20.5 ± 0.2 kcal/mol  (loss of formaldehyde)

* * *

Start: CS[C@@H]1CC[C@H]1OC(F)(F)F
1. CSC1C=CC1.OC(F)(F)F; barrier 66.3 ± 0.8 kcal/mol; ΔE = 21.2 ± 0.8 kcal/mol
2. C/[S+]=C/C1CC1.[O-]C(F)(F)F; barrier 68.8 ± 0.8 kcal/mol; ΔE = 40.6 ± 0.8 kcal/mol
3. CS.FC(F)(F)OC1C=CC1; barrier 77.1 ± 2.1 kcal/mol; ΔE = 29.1 ± 0.8 kcal/mol  (loss of methanethiol)

* * *

Start: CN(C)[C@@H]1CC[C@H]1OC(F)(F)F
1. C=C.CN(C)/C=C\OC(F)(F)F; barrier 67.5 ± 0.9 kcal/mol; ΔE = 27.1 ± 0.8 kcal/mol  (retro-[2+2] cycloaddition)
2. C=C(OC(F)(F)F)C(C)N(C)C; barrier 93.3 ± 2.2 kcal/mol; ΔE = 1.1 ± 0.8 kcal/mol

* * *

Start: N#CC1CCC1
1. CC/C=C/C#N; barrier 72.8 ± 2.0 kcal/mol; ΔE = -5.7 ± 0.4 kcal/mol
2. [C-]#[N+]CC1CC1; barrier 101.1 ± 0.4 kcal/mol; ΔE = 25.3 ± 0.4 kcal/mol
3. N=C1[C@H]2CC[C@@H]12; barrier 111.4 ± 0.4 kcal/mol; ΔE = 40.2 ± 0.4 kcal/mol
4. N=C1[C@H]2C[C@@H]1C2; barrier 114.3 ± 0.4 kcal/mol; ΔE = 39.8 ± 0.4 kcal/mol

* * *

Start: O=C(O)C[C@@H]1CC[C@@H]1c1ccc(Cl)cc1
1. O=C1C[C@@H]2CC[C@@H]2[C@H]2C=CC(Cl)=C[C@@H]2O1; barrier 73.2 ± 1.1 kcal/mol; ΔE = 36.4 ± 1.1 kcal/mol